Isomers by computed energy, kcal/mol (gas phase, no zero-point energy; best shapes found; machine-learned potential, ±0.8 kcal/mol)

CC(C)[C@H]1CC[C@@]1(N)C(=O)Cl < CC(C)C1CCOC(Cl)=C1N < CC(C)[C@H]1CCO[C@]2(Cl)N[C@H]12
0, 4, 19